Computed reactant, transition state and product (gas phase, electronic energies; ±0.6 kcal/mol)

C[C@](N)(C#N)[C@@H](O)Cl → CC(N)(C#N)C=O.Cl (loss of hydrogen chloride)

Start (Å)
C 1.0 0.9 0.9
C 0.1 0.3 -0.2
N 1.0 -0.4 -1.1
C -0.7 1.3 -0.8
N -1.3 2.1 -1.4
C -0.9 -0.7 0.4
O -1.5 -1.3 -0.7
Cl -0.1 -2.0 1.4
H 1.6 1.7 0.5
H 0.3 1.4 1.7
H 1.6 0.2 1.4
H 1.7 0.2 -1.5
H 0.5 -0.9 -1.8
H -1.6 -0.2 1.1
H -2.2 -1.9 -0.3

Saddle point (Å), 39.2 kcal/mol above the start
C 1.0 0.8 0.8
C 0.1 0.4 -0.4
N 0.8 -0.2 -1.4
C -0.7 1.6 -0.8
N -1.3 2.5 -1.2
C -0.9 -0.6 0.2
O -1.1 -1.7 -0.4
Cl -0.8 -2.1 2.3
H 1.7 1.5 0.4
H 0.4 1.2 1.6
H 1.5 -0.1 1.1
H 1.5 0.4 -1.8
H 0.3 -0.6 -2.2
H -1.6 -0.2 1.0
H -1.5 -2.3 0.4

Product (Å), 6.9 kcal/mol from the start
C 1.3 1.0 0.6
C 0.2 0.5 -0.4
N 0.9 -0.1 -1.5
C -0.7 1.6 -0.8
N -1.4 2.4 -1.1
C -0.6 -0.6 0.3
O -0.8 -1.7 -0.2
Cl -2.5 -2.9 2.2
H 1.9 1.8 0.1
H 0.8 1.5 1.4
H 1.9 0.2 0.9
H 1.3 0.6 -2.2
H 0.3 -0.7 -2.0
H -1.0 -0.3 1.2
H -1.9 -2.7 1.1

Changing bonds at start, saddle and product (Å; atoms numbered as listed): C6–Cl8 1.79, 2.58, 3.56; O7–H15 0.96, 1.03, 1.94; Cl8–H15 2.77, 1.98, 1.29


CC1=CO[C@@H](Cl)[C@]1(C)O → Cc1coc(Cl)c1C.O (loss of water)

Start (Å)
C -1.9 -0.7 0.4
C -0.4 -0.5 0.6
C 0.4 -1.2 1.4
O 1.7 -0.8 1.3
C 1.8 0.0 0.2
Cl 2.6 -0.9 -1.1
C 0.4 0.5 -0.2
C 0.1 0.6 -1.6
O 0.3 1.8 0.5
H -2.2 -1.0 -0.6
H -2.4 0.2 0.6
H -2.3 -1.5 1.1
H 0.2 -2.0 2.1
H 2.5 0.9 0.4
H -0.9 1.1 -1.7
H 0.1 -0.3 -2.1
H 0.8 1.3 -2.1
H -0.6 2.0 0.5

Saddle point (Å), 59.3 kcal/mol above the start
C -2.0 -0.7 0.5
C -0.5 -0.7 0.5
C 0.4 -1.2 1.4
O 1.7 -1.0 1.2
C 1.7 -0.2 0.0
Cl 2.9 -0.7 -1.1
C 0.3 -0.0 -0.4
C -0.1 0.4 -1.8
O 0.7 2.0 0.5
H -2.4 -1.1 -0.4
H -2.4 0.3 0.7
H -2.3 -1.4 1.3
H 0.2 -1.8 2.3
H 1.8 1.0 0.4
H -1.1 0.9 -1.8
H -0.1 -0.4 -2.5
H 0.6 1.2 -2.1
H 0.5 2.9 0.7

Product (Å), -5.4 kcal/mol from the start
C -1.8 -0.7 0.5
C -0.3 -0.8 0.4
C 0.5 -1.3 1.4
O 1.8 -1.3 1.0
C 1.8 -0.7 -0.2
Cl 3.3 -0.5 -1.0
C 0.6 -0.4 -0.6
C 0.1 0.3 -1.9
O -0.3 2.4 0.8
H -2.2 -1.2 -0.4
H -2.1 0.4 0.4
H -2.2 -1.1 1.4
H 0.3 -1.8 2.3
H 0.2 1.6 0.9
H -0.3 1.3 -1.7
H -0.6 -0.3 -2.4
H 1.0 0.4 -2.6
H 0.2 3.1 1.3

Bond lengths, start to saddle to product (Å; atoms in order): C5–H14 1.08, 1.20, 3.04; C7–O9 1.44, 2.24, 3.27; O9–H14 2.36, 1.46, 0.96